[1,3] hydrogen shift, calculated (electronic energies, gas phase; closed-shell steps only)

reaction energy, barrier in eV
CSC(C#N)CC(N)=O>>CSC(C#N)CC(=N)O  +0.61 ± 0.03  2.16 ± 0.03
CNN(C)C(C)N>>[CH2-]N([NH2+]C)C(C)N  +2.83 ± 0.02  2.85 ± 0.02
N#CC(CB(O)O)C(N)=O>>N#C/C(CB(O)O)=C(\N)O  +0.70 ± 0.03  3.02 ± 0.03
CCC1SCSC(C)=C1N>>CC[C@H]1SCS[C@H](C)C1=N  -0.11 ± 0.03  2.78 ± 0.03
Br/C=C1\COCN1>>BrCC1=NCOC1  -0.45 ± 0.02  2.71 ± 0.02
CC=C=C(N)PC>>C/C=[C-]/C([NH3+])=P/C  +2.06 ± 0.02  2.36 ± 0.02
C/C=C(\O)C(=O)C(C)OC>>C/C=C(O)/C(O)=C(/C)OC  +0.67 ± 0.02  3.04 ± 0.02
O=C(/C=C/OCl)COP>>OC(=C=COCl)COP  +1.14 ± 0.03  2.89 ± 0.03
NC1(C#CF)CCNC1>>[NH3+]C1(C#CF)[CH-]NCC1  +3.08 ± 0.03  3.28 ± 0.03
O=C1CCC(O)OC1>>OC1=COC(O)CC1  +0.44 ± 0.01  3.19 ± 0.01
C=CNC(N)CC>>C=C[N-]C([NH3+])CC  +1.92 ± 0.02  2.15 ± 0.02
CSC(C#N)CC(N)=O>>CSC(C#N)/C=C(\N)O  +0.94 ± 0.03  2.66 ± 0.03
CC(C#N)CC(=O)O>>CC(C#N)C=C(O)O  +1.09 ± 0.02  3.23 ± 0.02
C=CCC(C#N)S(C)(=O)=O>>C=CCC(C#N)=S(C)(=O)O  +1.66 ± 0.03  2.74 ± 0.03
CS/C=C(/N)C=O>>CSCC(=N)C=O  +0.05 ± 0.02  2.94 ± 0.02